Computed reactions, easiest found (gas phase, electronic energies; reactants and products apart; closed-shell steps only)

Reactions of C=C(CC)C1PS1

| product | barrier (kcal/mol) | reaction energy (kcal/mol) |
|---|---|---|
| CC[C@@]1(C)[C@@H]2SP21 | 42.0 ± 0.6 | +3.0 ± 0.5 |
| C=C(C=[PH]=S)CC | 44.4 ± 2.1 | +5.0 ± 0.5 |
| C=C(CC)C(P)=S | 59.4 ± 2.1 | +14.6 ± 0.5 |
| C=C(CC)C(=P)S | 61.6 ± 0.5 | +14.9 ± 0.5 |

---

Reactions of NC1=CCC(O)OCC1(Cl)Cl

| product | barrier (kcal/mol) | reaction energy (kcal/mol) |
|---|---|---|
| Cl.NC1=C(Cl)COC(O)C=C1 | 40.7 ± 0.8 | +9.4 ± 0.8 |
| N[C@@]12CC[C@@H](OCC1(Cl)Cl)O2 | 46.1 ± 0.8 | -15.4 ± 0.8 |
| N/C(=C/CC=O)C(Cl)(Cl)CO | 52.0 ± 0.8 | +9.3 ± 0.8 |
| N/C(=C/C=C/O)C(Cl)(Cl)CO | 69.4 ± 0.8 | +13.6 ± 0.8 |
| N[C@@H]1[C@@H]2C[C@H](OCC1(Cl)Cl)O2 | 79.3 ± 0.8 | +12.4 ± 0.8 |
| C/C=C(/N)C(Cl)(Cl)COC=O | 86.3 ± 0.8 | +0.3 ± 0.8 |
| N=C1C=CC(O)OCC1(Cl)Cl.[H][H] | 87.6 ± 0.8 | +35.9 ± 0.8 |
| N=C=CCC(O)OCC(Cl)Cl | 95.3 ± 0.8 | +20.4 ± 0.8 |

---

Reactions of CC[C@@]1(C)C[C@](C)(C(=O)Cl)O1

| product | barrier (kcal/mol) | reaction energy (kcal/mol) |
|---|---|---|
| C=C(C)CC.CC(=O)C(=O)Cl | 59.2 ± 0.8 | +14.0 ± 0.8 |
| C=C(CC(C)(O)CC)C(=O)Cl | 64.9 ± 0.8 | -4.2 ± 0.8 |
| C=C(C)C(=O)Cl.CCC(C)=O | 69.2 ± 0.8 | +4.5 ± 0.8 |
| CCC(C)(CCl)OC(C)=C=O | 87.2 ± 0.8 | +24.6 ± 0.8 |

---

Reactions of CCCCCSC(=O)O

| product | barrier (kcal/mol) | reaction energy (kcal/mol) |
|---|---|---|
| CCCCCS.O=C=O | 43.1 ± 0.6 | -2.8 ± 0.6 |
| C=CCCC.OC(O)=S | 57.3 ± 0.6 | +31.0 ± 0.6 |
| CCCCCOC(O)=S | 66.8 ± 0.6 | +14.8 ± 0.6 |
| C=CCCC.O=C(O)S | 73.8 ± 0.6 | +25.9 ± 0.6 |
| CCCCC=S.O[C]O | 76.6 ± 0.6 | +71.8 ± 0.6 |
| CC(CCCS)C(=O)O | 87.9 ± 0.6 | +1.2 ± 0.6 |
| CCCC1CSC1(O)O | 96.5 ± 0.6 | +22.3 ± 0.6 |

---

Reactions of CCC1(CC=N)CO1

| product | barrier (kcal/mol) | reaction energy (kcal/mol) |
|---|---|---|
| CCC(C=O)CC=N | 56.4 ± 2.1 | -19.2 ± 0.6 |
| CC/C(=C/C=N)CO | 57.8 ± 0.6 | -12.4 ± 0.6 |
| C/C=C(/CO)CC=N | 61.0 ± 0.6 | -8.7 ± 0.6 |
| [CH2-]/[O+]=C(\CC)CC=N | 61.6 ± 2.1 | +44.9 ± 0.6 |
| C/C=C(\CO)CC=N | 62.4 ± 0.6 | -7.0 ± 0.6 |
| C=C(C=N)CC.C=O | 74.4 ± 2.1 | +7.8 ± 0.6 |
| C#N.CCC1(C)CO1 | 101.1 ± 0.6 | +8.2 ± 0.6 |

---

Reactions of CCSSC(=O)C(=O)S

| product | barrier (kcal/mol) | reaction energy (kcal/mol) |
|---|---|---|
| CCSSC(=O)C(O)=S | 35.9 ± 0.6 | +2.1 ± 0.7 |
| CC=S.O=C(S)C(O)=S | 51.2 ± 0.6 | +28.7 ± 0.6 |

---

Reactions of CC1=NC(CO)CCO1

| product | barrier (kcal/mol) | reaction energy (kcal/mol) |
|---|---|---|
| CC1=NC(CCO)CO1 | 58.9 ± 0.6 | -0.6 ± 0.6 |
| C=O.CC1N=CCCO1 | 64.4 ± 0.6 | +32.9 ± 0.6 |
| CC(=N)OCC/C=C\O | 75.3 ± 0.7 | +14.8 ± 0.6 |
| C=CC(CO)NC(C)=O | 75.5 ± 0.6 | +0.8 ± 0.6 |
| C=CC(CO)/N=C(/C)O | 83.4 ± 0.6 | +13.3 ± 0.6 |
| C/C=N/C(CO)CC=O | 85.7 ± 0.6 | +18.2 ± 0.6 |
| C=O.CC1=NCCCO1 | 99.1 ± 0.6 | +24.0 ± 0.6 |
| C=COC(C)/N=C/CO | 100.4 ± 0.6 | +30.8 ± 0.6 |

---

Reactions of C/C(=C/Br)NN.CC(C)C(=N)Cl

| product | barrier (kcal/mol) | reaction energy (kcal/mol) |
|---|---|---|
| C/C(=N\N)[C@@H](Br)[C@](N)(Cl)C(C)C | 30.5 ± 0.8 | -28.8 ± 0.8 |
| C/C(=N/N)[C@@H](Br)[C@](N)(Cl)C(C)C | 41.6 ± 0.9 | -23.9 ± 0.8 |
| C/C(=N\N)[C@@H](Br)N[C@@H](Cl)C(C)C | 44.6 ± 0.9 | -25.4 ± 0.8 |